Computed reactions, easiest found (electronic energies, gas phase; relative to separate molecules; products apart, ions in contact; closed-shell steps only; machine-learned potential)

**CC(O)=C=CF.CCNCS**
→ CCNCSC(C)(O)/C=C/F: activation energy 140 ± 9 kJ/mol, ΔE = -134 ± 3 kJ/mol
→ CC(O)(/C=C/F)CCNCS: activation energy 354 ± 3 kJ/mol, ΔE = -145 ± 3 kJ/mol

---

**FCSC1(Br)C[SiH2]1**
→ FCS[C]C[SiH2]Br: activation energy 127 ± 2 kJ/mol, ΔE = -8 ± 2 kJ/mol
→ C=[S+][C-](Br)C[SiH2]F: activation energy 140 ± 2 kJ/mol, ΔE = -119 ± 2 kJ/mol
→ Br.FCSC1=C[SiH2]1: activation energy 182 ± 2 kJ/mol, ΔE = 79 ± 2 kJ/mol
→ C=C(Br)[SiH2]SCF: activation energy 267 ± 2 kJ/mol, ΔE = -128 ± 2 kJ/mol
→ BrC1=C[SiH2]1.FCS: activation energy 298 ± 2 kJ/mol, ΔE = 115 ± 2 kJ/mol

---

**CCO.COCN**
→ CCNCOC.O: activation energy 373 ± 2 kJ/mol, ΔE = -24 ± 2 kJ/mol

---

**C=[N+](C)[O-].COCC1CO1**
→ COCC1CON(C)CO1: activation energy 199 ± 3 kJ/mol, ΔE = -161 ± 3 kJ/mol
→ COCC1CN(C)OCO1: activation energy 235 ± 3 kJ/mol, ΔE = -185 ± 3 kJ/mol
→ C=O.CN(C)OCC1CO1: activation energy 286 ± 3 kJ/mol, ΔE = -12 ± 3 kJ/mol
→ C=[N+](C)[O-].COC/C=C\O: activation energy 304 ± 11 kJ/mol, ΔE = -73 ± 3 kJ/mol
→ CON(C)C.O=CC1CO1: activation energy 334 ± 3 kJ/mol, ΔE = -33 ± 3 kJ/mol
→ C=N[O-].C[O+](C)CC1CO1: activation energy 343 ± 3 kJ/mol, ΔE = 220 ± 3 kJ/mol

---

**BC#CN(CC)SC**
→ BC=C=NCC.C=S: activation energy 137 ± 3 kJ/mol, ΔE = 21 ± 2 kJ/mol
→ BC=C=NSC.C=C: activation energy 206 ± 2 kJ/mol, ΔE = 47 ± 2 kJ/mol
→ BC#CNCC.C=S: activation energy 268 ± 2 kJ/mol, ΔE = 70 ± 2 kJ/mol

---

**OCOCCc1ccccc1**
→ C=O.OCCc1ccccc1: activation energy 201 ± 2 kJ/mol, ΔE = 69 ± 2 kJ/mol
→ C=Cc1ccccc1.OCO: activation energy 309 ± 2 kJ/mol, ΔE = 57 ± 2 kJ/mol
→ CO.O=CCc1ccccc1: activation energy 339 ± 2 kJ/mol, ΔE = 55 ± 2 kJ/mol
→ C1=C[C@H]2CCOCO[C@@H]2C=C1: activation energy 364 ± 2 kJ/mol, ΔE = 108 ± 2 kJ/mol
→ O[C@H]1OCC[C@@]12C=CC=CC2: activation energy 457 ± 2 kJ/mol, ΔE = 59 ± 2 kJ/mol

---

**CC#CCOCc1ccncc1**
→ C=C=CC.O=Cc1ccncc1: activation energy 199 ± 4 kJ/mol, ΔE = 16 ± 4 kJ/mol
→ CC1=C=COCC2=CC=NCC12: activation energy 329 ± 4 kJ/mol, ΔE = 97 ± 4 kJ/mol

---

**CO.COCCF**
→ COC.OCCF: activation energy 302 ± 2 kJ/mol, ΔE = -8 ± 2 kJ/mol
→ COC(C)CF.O: activation energy 394 ± 9 kJ/mol, ΔE = -73 ± 2 kJ/mol

---

**C=CC(=C)OC.COCS**
→ C=CC(C)(OC)SCOC: activation energy 167 ± 3 kJ/mol, ΔE = -67 ± 3 kJ/mol
→ COCSC/C=C(/C)OC: activation energy 179 ± 3 kJ/mol, ΔE = -70 ± 3 kJ/mol
→ C/C=C(\CC(S)OC)OC: activation energy 226 ± 9 kJ/mol, ΔE = -92 ± 3 kJ/mol
→ C=C(CCSCOC)OC: activation energy 229 ± 3 kJ/mol, ΔE = -89 ± 3 kJ/mol
→ CO/C(C)=C/CC(S)OC: activation energy 232 ± 3 kJ/mol, ΔE = -88 ± 3 kJ/mol
→ C=CC(CSCOC)OC: activation energy 277 ± 3 kJ/mol, ΔE = -58 ± 3 kJ/mol
→ COC/C=C(/CCS)OC: activation energy 348 ± 4 kJ/mol, ΔE = -69 ± 3 kJ/mol
→ C=C(CCC(S)OC)OC: activation energy 369 ± 3 kJ/mol, ΔE = -103 ± 3 kJ/mol

---

**C=CC/C=C\F.S=C(Br)C1=CNO1**
→ C=CC[C@H]1[C@@H](F)SC(Br)=C2ON[C@@H]21: activation energy 65 ± 4 kJ/mol, ΔE = -151 ± 4 kJ/mol
→ C=CC[C@H]1SC(Br)=C2ON[C@@H]2[C@H]1F: activation energy 72 ± 4 kJ/mol, ΔE = -149 ± 4 kJ/mol
→ C=C/C=C\[C@H](F)[C@](S)(Br)C1=CNO1: activation energy 123 ± 4 kJ/mol, ΔE = -78 ± 4 kJ/mol
→ C=C/C=C\[C@H](F)[C@]1(C(=S)Br)CNO1: activation energy 132 ± 4 kJ/mol, ΔE = -111 ± 4 kJ/mol
→ C=CC/C=C(\F)S/C(Br)=C1\CNO1: activation energy 174 ± 4 kJ/mol, ΔE = -83 ± 4 kJ/mol

---

**C1=CSC2(CC2)N1**
→ CCc1nccs1: activation energy 181 ± 9 kJ/mol, ΔE = -171 ± 2 kJ/mol
→ [S-]/C=C\[NH+]=C1CC1: activation energy 187 ± 2 kJ/mol, ΔE = 121 ± 2 kJ/mol
→ C1=C[SH+]C2(CC2)[N-]1: activation energy 243 ± 2 kJ/mol, ΔE = 158 ± 2 kJ/mol
→ C=C1CSC=CN1: activation energy 249 ± 9 kJ/mol, ΔE = -81 ± 2 kJ/mol

---

**OCCCOCOC(F)(F)F**
→ C=CCOCOC(F)(F)F.O: activation energy 312 ± 3 kJ/mol, ΔE = 60 ± 3 kJ/mol
→ CCCO.O=COC(F)(F)F: activation energy 362 ± 3 kJ/mol, ΔE = -9 ± 3 kJ/mol
→ C=O.CCOCOC(F)(F)F: activation energy 400 ± 3 kJ/mol, ΔE = 74 ± 3 kJ/mol